Calculated reactions, lowest barriers found (gas phase, no zero-point energy; products in contact)

OC1=CCC(=S)CC1
- O=C1CC[C@@]2(S)C[C@@H]12: ΔE +1 ± 1 kcal/mol   barrier 48 ± 1 kcal/mol
- OC1=CCC(S)=CC1: ΔE +1 ± 1 kcal/mol   barrier 60 ± 1 kcal/mol
- O=C1CCC(=S)CC1: ΔE -8 ± 1 kcal/mol   barrier 60 ± 1 kcal/mol
- C=C1CC(C(=C)O)S1: ΔE +20 ± 1 kcal/mol   barrier 62 ± 2 kcal/mol
- OC1=CC[C@@]2(S)C[C@@H]12: ΔE +15 ± 1 kcal/mol   barrier 68 ± 1 kcal/mol
- CCC(=S)CC=C=O: ΔE +17 ± 1 kcal/mol   barrier 93 ± 1 kcal/mol

---

CN(N)/C(N=O)=N/CN
- CN(N)C(/N=C/N)=N/O: ΔE -32 ± 2 kcal/mol   barrier 22 ± 2 kcal/mol
- CN(N)C(/N=C\N)=N/O: ΔE -32 ± 2 kcal/mol   barrier 24 ± 2 kcal/mol
- CN(N)/C(=N/C=N)NO: ΔE -25 ± 2 kcal/mol   barrier 25 ± 2 kcal/mol
- CN=[NH2+].NCN=C=N[O-]: ΔE +43 ± 2 kcal/mol   barrier 44 ± 2 kcal/mol

---

C[SiH]1N=COC1=C=O
- C[SiH]1C2=C([O-])OC=[N+]21: ΔE +25 ± 1 kcal/mol   barrier 52 ± 1 kcal/mol
- C[si]1ncoc1C=O: ΔE +9 ± 1 kcal/mol   barrier 54 ± 1 kcal/mol
- C[si]1cc(=O)ocn1: ΔE -12 ± 1 kcal/mol   barrier 65 ± 1 kcal/mol